Calculated reactions (gas phase, no zero-point energy; reactants and products apart; closed-shell steps only; machine-learned potential)

reactant: C1NN1[PH:2][F:1].CN(C)[SiH2:3]F
product: C1NN1[PH2:2].CN(C)[SiH:3](F)[F:1]
bonds: broken F1-P2, Si3-H4; formed F1-Si3, P2-H4
reaction energy: -124 ± 3 kJ/mol
barrier: 147 ± 3 kJ/mol

reactant: CN(C)[SiH2:2]F.FPN1C[NH:1]1
product: CN(C)[SiH:2](F)[N:1]1CN1PF.[H:3][H:4]
bonds: broken N1-H3, Si2-H4; formed N1-Si2, H3-H4
reaction energy: -33 ± 3 kJ/mol
barrier: 166 ± 3 kJ/mol

reactant: C[C@H]1O[C@@H](O)[O:1][N:2]1[SH:3]
product: CC(OC(O)[OH:1])[N:2]=[S:3]
bonds: broken O1-N2, S3-H4; formed O1-H4
reaction energy: -53 ± 9 kJ/mol
barrier: 174 ± 2 kJ/mol

reactant: C[C@H]1O[C@@H:1]([OH:2])[O:3]N1S
product: CC(O[CH:1]=[O:2])N(S)[OH:3]
bonds: broken C1-O3, O2-H4; formed O3-H4
reaction energy: -10 ± 2 kJ/mol
barrier: 178 ± 2 kJ/mol

reactant: C[C@@H]1N(S)O[C@H:2]([OH:3])[O:1]1
product: CC(N(S)O[CH:2]=[O:3])[OH:1]
bonds: broken O1-C2, O3-H4; formed O1-H4
reaction energy: -14 ± 2 kJ/mol
barrier: 179 ± 2 kJ/mol

reactant: C[C@H:1]1O[C@@H](O)[O:2][N:3]1S
product: C/[C:1](OC(O)[OH:2])=[N:3]\S
bonds: broken C1-H4, O2-N3; formed O2-H4
reaction energy: -167 ± 2 kJ/mol
barrier: 227 ± 9 kJ/mol

reactant: CCC(Cl)O[OH:1].S/C(Cl)=C\[CH:3]=[NH:2]
product: CC[C@H](Cl)O[O:1][C@@H:3](/C=C(\S)Cl)[NH2:2]
bonds: broken O1-H4; formed O1-C3, H4-N2
reaction energy: -52 ± 4 kJ/mol
barrier: 167 ± 4 kJ/mol

reactant: CCC(Cl)O[OH:1].N=C/[CH:2]=[C:3](\S)Cl
product: CC[C@H](Cl)O[O:1][C@H:2](C=N)[C@@H:3](S)Cl
bonds: broken O1-H4; formed O1-C2, H4-C3
reaction energy: -43 ± 4 kJ/mol
barrier: 233 ± 4 kJ/mol

reactant: CCC(Cl)[O:1][OH:2].N=C/[CH:3]=[C:4](\S)Cl
product: CC[C@H](Cl)[O:1][C@@H:3](C=N)[C@:4](S)(Cl)[OH:2]
bonds: broken O1-O2; formed O1-C3, O2-C4
reaction energy: -280 ± 4 kJ/mol
barrier: 238 ± 9 kJ/mol